Calculated barriers for different R in [R]CC(=O)CCO ([1,3] hydrogen shift) (electronic energies, gas phase; closed-shell steps only; lowest routes found; from a machine-learned potential)

R = trifluoromethoxy: O=C(CCO)COC(F)(F)F → OC/C=C(\O)COC(F)(F)F

| R | barrier (eV) | reaction energy (eV) |
|---|---|---|
| isopropyl | 3.18 ± 0.02 | +0.48 ± 0.02 |
| aminomethyl | 3.13 ± 0.02 | +0.50 ± 0.02 |
| 2-oxopropyl | 3.17 ± 0.02 | +0.51 ± 0.02 |
| fluoro | 3.16 ± 0.02 | +0.41 ± 0.02 |
| trifluoromethoxy | 3.21 ± 0.03 | +0.49 ± 0.03 |
| hydroxymethyl | 3.13 ± 0.01 | +0.49 ± 0.01 |
| dihydroxyboryl | 3.33 ± 0.03 | +0.47 ± 0.03 |
| difluoromethyl | 3.20 ± 0.03 | +0.38 ± 0.03 |
| formyl | 3.14 ± 0.01 | +0.41 ± 0.01 |
| propargyl | 3.26 ± 0.02 | +0.41 ± 0.02 |
| 2-hydroxyethyl | 3.16 ± 0.02 | +0.47 ± 0.02 |
| dimethylamino | 3.22 ± 0.03 | +0.50 ± 0.03 |
| chloro | 3.17 ± 0.02 | +0.36 ± 0.02 |
| ethynyl | 3.17 ± 0.01 | +0.41 ± 0.01 |
| hydroxy | 3.11 ± 0.01 | +0.53 ± 0.01 |
| methylthio | 3.12 ± 0.02 | +0.40 ± 0.02 |